[1,3] shift of a group, calculated (gas phase, no zero-point energy; closed-shell steps only)

barrier, reaction energy in kcal/mol
- S=C=CC1OCS1 → S=C1C=COCS1: 26 ± 1, -35 ± 1
- CN=C=C1COC1F → C/N=C(\F)C1=COC1: 40 ± 1, -11 ± 1
- O=C1CC[SiH2]C1(Cl)Br → Cl/C(Br)=C1/CC[SiH2]O1: 48 ± 1, -14 ± 1
- O=C=C(OSOCO)C(=O)Cl → O=C(Cl)C(=O)C(=O)SOCO: 37 ± 2, -21 ± 1
- CC[C@H](Cl)[C@@H](N)OC#N → CC[C@H](Cl)[C@@H](N)N=C=O: 18 ± 1, -23 ± 1
- CC1CNCC1=C=O → CC(=O)C1=CCNC1: 84 ± 1, -9 ± 1
- CCN(C#CNC)OC → CCN=C=C(NC)OC: 33 ± 1, -43 ± 1
- OCOC#CC(=S)Cl → OCOC(Cl)=C=C=S: 34 ± 1, -9 ± 1
- CC[C@H]1C[C@@H]1N=C=O → CCC1C=NC(=O)C1: 61 ± 1, -15 ± 1
- S=C=CC1OCS1 → S=C1C=CSCO1: 41 ± 1, -36 ± 1
- FC1=C(F)OC(S)C1 → O=C(F)[C@]1(F)C[C@@H]1S: 39 ± 2, -13 ± 1
- CC1CNCC1=C=O → C=C1C(=O)NCC1C: 67 ± 1, -28 ± 1
- NCOCC1CN1C=O → NCOCC1CN=CO1: 41 ± 1, -17 ± 1
- N/C=C1/OC1C=O → NC1O/C1=C\C=O: 22 ± 2, -14 ± 1
- COC1=C=COCC1(C)O → CC1=COCC(C)(O)C1=O: 42 ± 1, -65 ± 1